Substitution at carbon, calculated reaction energy and barrier (gas phase, electronic energies; relative to the pair in contact; products in contact; closed-shell steps only)

(reaction energy, barrier; kcal/mol)
N#CCCS.[C-]#N>>N#CCCC#N.[SH-]  -10.4 ± 0.5  34.9 ± 0.5
CSCS.O=P([O-])(O)O>>COP(=O)(O)O.[S-]CS  +4.0 ± 0.6  42.1 ± 0.6
SCOc1ccccc1.[Cl-]>>SCCl.[O-]c1ccccc1  +26.5 ± 0.7  40.2 ± 0.7
COc1ccc(CN=[N+]=[N-])cc1.[CH2-]C#N>>COc1ccc(CCC#N)cc1.[N-]=[N+]=[N-]  -44.4 ± 1.1  13.7 ± 1.1
O=N[O-].[N-]=[N+]=NCF>>[F-].[N-]=[N+]=NCON=O  +16.1 ± 0.6  28.8 ± 0.6
CS(=O)(=O)CS.[Cl-]>>CS(=O)(=O)CCl.[SH-]  +24.4 ± 0.5  45.1 ± 0.6
C[S-].OB(O)CS>>CSCB(O)O.[SH-]  -7.0 ± 0.5  24.0 ± 0.5
O=N[O-].[N-]=[N+]=NCS>>O=NOCS.[N-]=[N+]=[N-]  -0.7 ± 0.6  26.9 ± 0.6
COCCS.O=N[O-]>>COCCON=O.[SH-]  +15.6 ± 0.6  34.7 ± 0.6
C[Si](C)(C)CS.[N-]=[N+]=[N-]>>C[Si](C)(C)CN=[N+]=[N-].[SH-]  +12.5 ± 0.6  61.4 ± 0.6